Calculated reaction energies (electronic energies, gas phase; relative to separate molecules; from a machine-learned potential)

Start: CCO.O=C1C=C(Br)C(=O)O1
→ CCOC(=O)/C(Br)=C\C(=O)O: ΔE -14.9 ± 0.8 kcal/mol
→ CCOC1(O)OC(=O)C=C1Br: ΔE -9.0 ± 0.8 kcal/mol
→ CCOC1(O)C=C(Br)C(=O)O1: ΔE -7.4 ± 0.8 kcal/mol
→ CCO[C@H]1C(=O)OC(=O)[C@@H]1Br: ΔE -11.8 ± 0.8 kcal/mol
→ C=C(Br)C(=O)OC(=O)OCC: ΔE -7.7 ± 0.8 kcal/mol
→ CCOC1(Br)C=C(O)OC1=O: ΔE 2.5 ± 0.8 kcal/mol

* * *

Start: C#[N+][O-].N#Cc1ccc(C2=CC(=O)OC2=O)cc1
→ N#CC1=C[C@H]2C=NO[C@@]2(C2=CC(=O)OC2=O)C=C1: ΔE -8.9 ± 1.3 kcal/mol

* * *

Start: Br.CS(=O)C1=CC(=O)OC1=O
→ CS(=O)C1=CC(O)(Br)OC1=O: ΔE -0.8 ± 0.8 kcal/mol
→ CS(=O)C1=CC(=O)OC1(O)Br: ΔE -0.6 ± 0.8 kcal/mol
→ CS(=O)/C(=C/C(=O)O)C(=O)Br: ΔE -2.5 ± 0.8 kcal/mol
→ CS(=O)/C(=C/C(=O)Br)C(=O)O: ΔE -2.1 ± 0.8 kcal/mol
→ CS(=O)C1(Br)CC(=O)OC1=O: ΔE -15.8 ± 0.8 kcal/mol

* * *

Start: Br.C#CC1=CC(=O)OC1=O
→ C#CC1=CC(O)(Br)OC1=O: ΔE 0.0 ± 0.7 kcal/mol
→ C#CC1=CC(=O)OC1(O)Br: ΔE -0.7 ± 0.7 kcal/mol
→ C=C=C1C(=O)OC(=O)C1Br: ΔE -15.0 ± 0.7 kcal/mol
→ O=C1CC(=C=CBr)C(=O)O1: ΔE -15.9 ± 0.7 kcal/mol

* * *

Start: C=C/C=C/OC.O=C1C=C(C(=O)O)C(=O)O1
→ CO[C@H]1C=CC[C@]2(C(=O)O)C(=O)OC(=O)[C@H]12: ΔE -40.0 ± 0.6 kcal/mol
→ C=C=C[C@H](OC)[C@H]1C(=O)OC(=O)[C@@H]1C(=O)O: ΔE -8.1 ± 0.7 kcal/mol

* * *

Start: C=[N+]=[N-].O=CC1=CC(=O)OC1=O
→ O=C[C@]12CN=N[C@H]1C(=O)OC2=O: ΔE -31.9 ± 0.9 kcal/mol
→ O=C[C@]12N=NC[C@H]1C(=O)OC2=O: ΔE -33.4 ± 0.8 kcal/mol
→ O=CC1=CC(=O)OC12N=NCO2: ΔE -16.1 ± 0.9 kcal/mol
→ O=CC1=CC2(N=NCO2)OC1=O: ΔE -14.9 ± 0.8 kcal/mol
→ C#[N+][N-][C@H]1C(=O)OC(=O)[C@@H]1C=O: ΔE 8.5 ± 0.9 kcal/mol